Computed activation energies (electronic energies, gas phase; from a machine-learned potential)

Start: C=C=C1C(=O)CN1C
- C=NCC(=O)C#CC: barrier 51 ± 1 kcal/mol
- C#CC1=C(O)CN1C: barrier 54 ± 1 kcal/mol  ([1,5] hydrogen shift)
- C=C=C=C=O.C=NC: barrier 55 ± 2 kcal/mol  (retro-[2+2] cycloaddition)
- C=C=CC(=O)CN=C: barrier 59 ± 2 kcal/mol
- C=C=C=C(O)CN=C: barrier 73 ± 1 kcal/mol
- CN1CC2=C1C=CO2: barrier 78 ± 1 kcal/mol
- C=C=C1C(O)=CN1C: barrier 89 ± 1 kcal/mol